Computed reactions and their energies (gas phase, no zero-point energy; reactants and products apart; from a machine-learned potential, ±0.6 kcal/mol)

{"reactant": "BC(=C)C(C)F.CC#CC1=NN1", "reactions_kcal_mol": [{"product": "B[C@@]1([C@H](C)F)CN2NC2=C=C1C", "reaction_energy": -2, "type": "[4+2] cycloaddition"}, {"product": "B[C@@H](CC(=C=C)C1=NN1)[C@@H](C)F", "reaction_energy": -21, "type": "addition"}]}

---

{"reactant": "C=C1OCP2[BH-]3C1[S+]32", "reactions_kcal_mol": [{"product": "C=C1OCP2SBC12", "reaction_energy": -19}]}

---

{"reactant": "C=C=C=C(CCC)N=N", "reactions_kcal_mol": [{"product": "C=CC#CCCC.N#N", "reaction_energy": -61, "type": "loss of nitrogen"}, {"product": "CCCC1=NNCC#C1", "reaction_energy": 13, "type": "ring closure (ring of 6)"}, {"product": "C=C=C1NN=C1CCC", "reaction_energy": -2, "type": "ring closure (ring of 4)"}]}

---

{"reactant": "O[C@@]12N[C@H]1COCO2", "reactions_kcal_mol": [{"product": "NC1COCOC1=O", "reaction_energy": -79}]}

---

{"reactant": "C=COC.COCS", "reactions_kcal_mol": [{"product": "COCSC(C)OC", "reaction_energy": -22, "type": "addition"}, {"product": "COCCSCOC", "reaction_energy": -16, "type": "addition"}, {"product": "COC(CCS)OC", "reaction_energy": -27}, {"product": "CO[C@@H](C)[C@H](S)OC", "reaction_energy": -24, "type": "addition"}, {"product": "COC(C)COCS", "reaction_energy": -23}]}

---

{"reactant": "CC/C(=N\\C)C1CS1", "reactions_kcal_mol": [{"product": "CCC(/C=C/S)=N\\C", "reaction_energy": 0}, {"product": "C=N/C(=C\\CS)CC", "reaction_energy": 4}, {"product": "C=C(S)/C(CC)=N/C", "reaction_energy": -1}, {"product": "CC/C(NC)=C1/CS1", "reaction_energy": 11, "type": "[1,3] hydrogen shift"}]}